Calculated reactions, lowest barriers found (electronic energies, gas phase; relative to separate molecules; machine-learned potential, ±0.7 kcal/mol)

Start: C=[N+](C)[O-].Fc1ccco1

| product | barrier (kcal/mol) | reaction energy (kcal/mol) | kind |
|---|---|---|---|
| CN(O)Cc1ccoc1F | 32.1 | -21.6 | addition |